Isomers, calculated energies in kcal/mol (gas phase, electronic energies; best shapes found; from a machine-learned potential, ±0.6 kcal/mol)

isomer,energy
CN/C=C(\N)C(S)C=O,0
CNC(=C\O)/C(N)=C/S,2
CNC(=C/O)/C(N)=C\S,8
CNC1=C(N)[C@H](S)[C@H]1O,10

isomer,energy
O=CCC1C=C(CO)C1,0
O=CCC1(CO)C=CC1,0
OC/C=C1/C=C(CO)C1,10
C=C(/C=C/C1CO1)CO,12
OCC1=C[C@H]([C@@H]2CO2)C1,22

isomer,energy
C[S+]1O[SiH2]C2C[C-]1C2,0
C=C(/C=C\[SiH3])S(C)=O,7
CS(=O)C1=CC([SiH3])C1,15
C[S+](O[SiH3])C1=C[CH-]C1,17
C[S+](O)C1=C[C-]([SiH3])C1,38
[CH2-][S+](O)C1=CC([SiH3])C1,42
C[S+](O)[C-]1CC2[SiH2]C12,49

isomer,energy
C=CC(=C)Cl,0
ClC1=CCC1,9
ClC=C1CC1,20
Cl[C@H]1[C@@H]2C[C@H]12,26
ClC1[C@H]2C[C@H]12,28
ClCC1=CC1,35

isomer,energy
C=C/C=C/C1CCC1,0
C=C/C=C\C1CCC1,1
C1=CC(C2CCC2)C1,12

isomer,energy
C#CC(C)(C)/N=N/C,0
C#CC(C)(C)NN=C,1
C=NN1C(=C)C1(C)C,5
C#CC(C)(C)/N=[NH+]/[CH2-],20